O=S(=O)(Cl)CC1CO1 with 15 partners: lowest computed barriers found (gas phase, no zero-point energy; reactants and products apart; closed-shell steps only; ±0.8 kcal/mol)

| partner | products | barrier (kcal/mol) | reaction energy (kcal/mol) |
|---|---|---|---|
| dimethylborane | CB(C)OS(=O)CC1CO1.Cl | 21.6 | -41.3 |
| ammonia | Cl.NS(=O)(=O)CC1CO1 | 36.1 | -6.2 |
| methyl vinyl ether | COC(C)OS(=O)(Cl)=CC1CO1 | 38.1 | 21.4 |
| methanol | COS(=O)(O)(Cl)CC1CO1 | 39.5 | 29.6 |
| vinyl alcohol | O=CCS(=O)(O)(Cl)CC1CO1 | 40.1 | 30.8 |
| ethanol | CCOCC(O)CS(=O)(=O)Cl | 47.5 | -30.9 |
| hydrogen bromide | Cl.O=S(=O)(Br)CC1CO1 | 47.9 | -2.4 |
| cyclopentadiene | ClC1C=CCC1.O=S(=O)=CC1CO1 | 50.1 | 20.7 |
| methylamine | CN=S(=O)(O)CC1CO1.Cl | 53.0 | 17.0 |
| isoprene | C=C(C)C(C)OS(=O)(Cl)=CC1CO1 | 56.2 | 28.5 |
| acetic acid | CC(=O)OS(=O)(O)(Cl)CC1CO1 | 57.0 | 50.3 |
| hydrogen chloride | ClCC1CO1.O=S(O)Cl | 58.0 | 3.5 |
| boron trifluoride | C=[O+]C(CS(=O)(=O)Cl)[B-](F)(F)F | 59.1 | 22.5 |
| pyrrole | O=S(O)(Cl)(CC1CO1)n1cccc1 | 62.4 | 41.7 |
| trimethylamine | CN(C)CCl.O=S(O)CC1CO1 | 85.8 | 0.7 |